Calculated reactions, lowest barriers found (electronic energies, gas phase; reactants and products apart; closed-shell steps only)

C=NF.ON(O)CBr
→ ON(CBr)OCNF: activation energy 47.5 ± 0.6 kcal/mol, reaction energy -3.8 ± 0.6 kcal/mol  (addition)

C=COC(=C)C.CCCSCO
→ C=COC(C)(C)OCSCCC: activation energy 47.8 ± 0.8 kcal/mol, reaction energy -20.6 ± 0.8 kcal/mol  (addition)
→ C=C(C)OC(C)OCSCCC: activation energy 50.4 ± 0.8 kcal/mol, reaction energy -23.6 ± 0.8 kcal/mol  (addition)
→ C=COC(C)(C)C(CC)SCO: activation energy 92.4 ± 0.8 kcal/mol, reaction energy -18.7 ± 0.8 kcal/mol  (addition)

CP1COCCC1(C)O
→ C=P1(C)OCCC1(C)O: activation energy 71.4 ± 0.7 kcal/mol, reaction energy +1.6 ± 0.6 kcal/mol  ([1,2] shift of a group)
→ CC1=CCOCP1C.O: activation energy 71.6 ± 0.6 kcal/mol, reaction energy +12.9 ± 0.6 kcal/mol  (loss of water)
→ C=CC(C)(O)P(C)CO: activation energy 78.8 ± 0.6 kcal/mol, reaction energy +12.1 ± 0.7 kcal/mol
→ CPCOCCC(C)=O: activation energy 79.7 ± 0.6 kcal/mol, reaction energy +11.3 ± 0.6 kcal/mol
→ C=P(=C)C(C)(O)CCO: activation energy 85.4 ± 0.7 kcal/mol, reaction energy +48.2 ± 0.6 kcal/mol
→ CP(C)C(C)(O)CC=O: activation energy 86.0 ± 2.1 kcal/mol, reaction energy -0.7 ± 0.6 kcal/mol
→ C.CP1COCCC1=O: activation energy 88.9 ± 2.1 kcal/mol, reaction energy +11.0 ± 0.6 kcal/mol  (loss of methane)
→ CCOCP(C)C(C)=O: activation energy 89.0 ± 0.6 kcal/mol, reaction energy +7.6 ± 0.6 kcal/mol

C=C1NC1C#N.O=C(F)C1CC1
→ N#CC1=C(CC(O)(F)C2CC2)N1: activation energy 58.4 ± 0.8 kcal/mol, reaction energy +19.4 ± 0.8 kcal/mol  (addition)

C=C(N)[C@H](CC)[C@H](F)CO
→ CC[C@@H]1[C@H](F)CO[C@@]1(C)N: activation energy 42.5 ± 0.7 kcal/mol, reaction energy -13.3 ± 0.7 kcal/mol
→ C=C(N)/C(=C/CO)CC.F: activation energy 56.0 ± 0.7 kcal/mol, reaction energy +14.0 ± 0.7 kcal/mol  (loss of hydrogen fluoride)
→ CC[C@@H](C(C)=N)[C@H](F)CO: activation energy 64.7 ± 0.7 kcal/mol, reaction energy -2.7 ± 0.7 kcal/mol  ([1,3] hydrogen shift)
→ CC[C@H]1[C@@H](N)COC[C@H]1F: activation energy 79.8 ± 0.7 kcal/mol, reaction energy -2.6 ± 0.7 kcal/mol

C=CCC(=N)NCC=S
→ C=CCC(=N)NSC=C: activation energy 43.6 ± 0.6 kcal/mol, reaction energy +11.2 ± 0.6 kcal/mol  ([3,3] sigmatropic shift)
→ C=CC.N#CNCC=S: activation energy 54.1 ± 0.6 kcal/mol, reaction energy +24.0 ± 0.6 kcal/mol  (loss of propene)
→ C=CC.N=C=NCC=S: activation energy 64.2 ± 0.6 kcal/mol, reaction energy +27.3 ± 0.6 kcal/mol  (loss of propene)
→ N=C1CCCN1CC=S: activation energy 77.3 ± 2.1 kcal/mol, reaction energy -13.4 ± 0.6 kcal/mol
→ CC1CC(NCC=S)=N1: activation energy 90.0 ± 0.7 kcal/mol, reaction energy +8.3 ± 0.6 kcal/mol
→ S=CCNC1=NCCC1: activation energy 93.0 ± 0.7 kcal/mol, reaction energy -13.6 ± 0.6 kcal/mol